Isomers, calculated energies in kcal/mol (gas phase, no zero-point energy; best shapes found; machine-learned potential)

| isomer | energy |
|---|---|
| CC1=C(Br)C([SiH2]C=P)C1 | 0.0 |
| CC1=C[C@@H]2[SiH2][C@H](P)[C@]12Br | 3.0 ± 0.6 |
| CC1=C[C@H]([SiH3])[C@]1(Br)C=P | 10.3 ± 0.6 |

---

| isomer | energy |
|---|---|
| C/C=N\C(=O)Cl | 0.0 |
| ClC1=NCCO1 | 7.2 ± 0.4 |
| O=C(Cl)N1CC1 | 15.7 ± 0.4 |

---

| isomer | energy |
|---|---|
| C[C@@H]1CNC[C@@]1(C)S | 0.0 |
| C=NCC(C)(S)CC | 11.5 ± 0.6 |
| CCC1(C)CN(C)S1 | 24.2 ± 0.6 |

---

| isomer | energy |
|---|---|
| CSC(C)(C=O)CC(=O)F | 0.0 |
| CS/C(C)=C(\F)COC=O | 17.9 ± 0.7 |
| CS[C@@]1(C)C[C@]1(F)OC=O | 24.8 ± 0.7 |

---

| isomer | energy |
|---|---|
| C/C(=[NH+]/[B-](F)(F)F)Oc1ccccc1 | 0.0 |
| C/[N+](=C\Oc1ccccc1)[B-](F)(F)F | 3.9 ± 1.0 |
| C/[N+](=C/Oc1ccccc1)[B-](F)(F)F | 9.8 ± 1.0 |
| O=C1C=CC=CC1C/C=[NH+]/[B-](F)(F)F | 17.9 ± 1.0 |
| F[B-](F)(F)[NH+]1CC1Oc1ccccc1 | 20.2 ± 1.0 |
| F[B-](F)(F)[NH+]1C2OC3=CCC=CC3C21 | 38.0 ± 1.0 |

---

| isomer | energy |
|---|---|
| CN=C=CC=P | 0.0 |
| CN=C=C1CP1 | 9.3 ± 0.4 |
| C/N=C/C1=[PH]=C1 | 11.1 ± 0.4 |
| CNC#CC=P | 13.9 ± 0.5 |
| C#C/C(P)=N/C | 14.6 ± 0.4 |
| CN=C=C=CP | 18.6 ± 0.4 |
| C=N[C]/C=C/P | 25.2 ± 0.4 |